Easiest reactions found, calculated (gas phase, no zero-point energy; reactants and products apart; closed-shell steps only)

C=C[C@H](Cl)[C@H]1CCCC1=O
- C=C/C=C1/CCCC1=O.Cl: barrier 54.0 ± 0.7 kcal/mol, ΔE 12.6 ± 0.7 kcal/mol  (loss of hydrogen chloride)
- C[C@@H]1OC2=CCC[C@@H]2[C@H]1Cl: barrier 56.5 ± 0.7 kcal/mol, ΔE 2.8 ± 0.7 kcal/mol
- Cl/C=C\COC1=CCCC1: barrier 57.7 ± 0.7 kcal/mol, ΔE 22.1 ± 0.7 kcal/mol  ([3,3] sigmatropic shift)
- ClC1CCOC2=C1CCC2: barrier 67.6 ± 0.7 kcal/mol, ΔE -3.5 ± 0.7 kcal/mol
- C[C@H]1OC2=C(CCC2)[C@H]1Cl: barrier 71.1 ± 0.7 kcal/mol, ΔE 1.8 ± 0.7 kcal/mol
- C=C[C@]1(Cl)[C@H]2CCC[C@]21O: barrier 72.1 ± 2.1 kcal/mol, ΔE 22.6 ± 0.7 kcal/mol
- C=C/C(Cl)=C/CCCC=O: barrier 75.2 ± 0.7 kcal/mol, ΔE 18.8 ± 0.7 kcal/mol
- O[C@@]12CC=C(Cl)[C@H]1CCC2: barrier 77.3 ± 2.1 kcal/mol, ΔE 6.0 ± 0.7 kcal/mol
- C=CC(Cl)C1=C(O)CCC1: barrier 81.0 ± 0.7 kcal/mol, ΔE 11.3 ± 0.7 kcal/mol  ([1,3] hydrogen shift)
- C=CC(Cl)CCCC=C=O: barrier 91.0 ± 0.7 kcal/mol, ΔE 22.9 ± 0.7 kcal/mol

* * *

CC/C(=C\[SiH3])C(=O)C[SiH3]
- CC/C(=C\[SiH3])C(=[OH+])C[SiH2-]: barrier 55.2 ± 0.6 kcal/mol, ΔE 42.9 ± 0.7 kcal/mol  ([1,4] hydrogen shift)
- O=C(C[SiH3])C1(C[SiH3])CC1: barrier 76.5 ± 2.1 kcal/mol, ΔE 7.8 ± 0.6 kcal/mol

* * *

COC1(O)PC(C)=C1Cl
- CO/C(O)=C(\Cl)C(C)=P: barrier 24.0 ± 0.6 kcal/mol, ΔE 1.5 ± 0.6 kcal/mol  (ring opening)
- CC1=C(Cl)C(=O)P1.CO: barrier 43.4 ± 0.6 kcal/mol, ΔE 8.9 ± 0.6 kcal/mol  (loss of methanol)
- C=O.CC1PC(O)=C1Cl: barrier 52.9 ± 0.6 kcal/mol, ΔE 13.9 ± 0.7 kcal/mol  (loss of formaldehyde)
- COC1=PC(C)=C1Cl.O: barrier 57.9 ± 0.6 kcal/mol, ΔE 29.6 ± 0.6 kcal/mol  (loss of water)
- COC(=O)P/C(C)=C/Cl: barrier 58.7 ± 0.7 kcal/mol, ΔE -20.8 ± 0.6 kcal/mol

* * *

O=C1C(Cl)=C2SCN12
- O=C=C(Cl)C1=NCS1: barrier 2.3 ± 0.6 kcal/mol, ΔE -24.4 ± 0.6 kcal/mol  (ring opening)
- C=[N+]1C(=O)C(Cl)=C1[S-]: barrier 18.0 ± 0.6 kcal/mol, ΔE -30.1 ± 0.6 kcal/mol  (ring opening)

* * *

CO[C@H]1O[C@@]2(F)C[C@@H]12
- CO/C=C\CC(=O)F: barrier 26.3 ± 0.6 kcal/mol, ΔE -44.5 ± 0.6 kcal/mol
- COC=O.FC1=CC1: barrier 64.6 ± 0.6 kcal/mol, ΔE 19.2 ± 0.6 kcal/mol  (retro-[2+2] cycloaddition)

* * *

CC1(C)OC=C(O)SS1
- CC(C)=S.O=CC(O)=S: barrier 27.5 ± 0.6 kcal/mol, ΔE 12.5 ± 0.6 kcal/mol  (retro-[4+2] cycloaddition)
- CC1(C)OC(C(O)=S)S1: barrier 53.1 ± 2.1 kcal/mol, ΔE 3.4 ± 0.6 kcal/mol  ([1,3] shift of a group)
- CC1(C)OCC(=O)SS1: barrier 56.1 ± 0.6 kcal/mol, ΔE -14.5 ± 0.6 kcal/mol  ([1,3] hydrogen shift)
- CC(C)(OC=C=O)SS: barrier 62.1 ± 0.6 kcal/mol, ΔE 18.7 ± 0.6 kcal/mol

* * *

CC[SiH](C)/C(N)=C\Br
- CC[SiH](C)C(=N)CBr: barrier 59.7 ± 0.6 kcal/mol, ΔE -1.3 ± 0.6 kcal/mol  ([1,3] hydrogen shift)
- CC/[Si](C)=C(/[NH3+])[CH-]Br: barrier 70.5 ± 0.6 kcal/mol, ΔE 58.7 ± 0.6 kcal/mol  ([1,3] hydrogen shift)
- CC[Si@@]1(C)[C@@H](Br)[C@H]1N: barrier 75.4 ± 2.1 kcal/mol, ΔE 15.2 ± 0.6 kcal/mol
- C=[SiH]CC.N/C=C/Br: barrier 91.7 ± 0.6 kcal/mol, ΔE 53.8 ± 0.6 kcal/mol
- C/C=[SiH]/C.N/C=C/Br: barrier 93.0 ± 0.6 kcal/mol, ΔE 52.6 ± 0.6 kcal/mol

* * *

S=C1O[C@H]2[C@H](Cl)C[C@@]2(CBr)O1
- O=C(S)O[C@@H]1C(CBr)=C[C@H]1Cl: barrier 63.6 ± 0.9 kcal/mol, ΔE 3.9 ± 0.8 kcal/mol
- Cl.S=C1O[C@H]2C=C[C@@]2(CBr)O1: barrier 66.0 ± 0.8 kcal/mol, ΔE 22.5 ± 0.8 kcal/mol  (loss of hydrogen chloride)
- O=C(S)OC1(CBr)C=C(Cl)C1: barrier 66.3 ± 0.8 kcal/mol, ΔE 3.7 ± 0.8 kcal/mol
- OC(=S)O[C@@H]1/C(=C/Br)C[C@H]1Cl: barrier 66.9 ± 0.8 kcal/mol, ΔE 10.5 ± 0.8 kcal/mol
- S=C1O[C@@H]2C[C@@](Br)(C[C@H]2Cl)O1: barrier 69.4 ± 0.8 kcal/mol, ΔE -11.0 ± 0.8 kcal/mol
- OC(=S)OC1(CBr)C=C(Cl)C1: barrier 78.2 ± 0.8 kcal/mol, ΔE 13.3 ± 0.8 kcal/mol
- O=C[C@@]1(CBr)C[C@@H](Cl)C(=S)O1: barrier 87.2 ± 0.8 kcal/mol, ΔE -3.3 ± 0.8 kcal/mol

* * *

C=C(C)SS.CC1(C)C=C1S
- CC(C)(SS)C1C(=S)C1(C)C: barrier 25.7 ± 0.8 kcal/mol, ΔE -39.8 ± 0.8 kcal/mol  (addition)

* * *

C=COC(C)C#CC
- CC=C=C(C)CC=O: barrier 31.2 ± 0.3 kcal/mol, ΔE -16.2 ± 0.3 kcal/mol  ([3,3] sigmatropic shift)
- C=CC#CC.CC=O: barrier 46.8 ± 0.4 kcal/mol, ΔE 5.3 ± 0.3 kcal/mol  (loss of acetaldehyde)
- C=C=O.CC=C=CC: barrier 50.8 ± 0.3 kcal/mol, ΔE 6.8 ± 0.4 kcal/mol  (loss of ketene)
- CC1=CC(C)OC=C1: barrier 67.9 ± 0.3 kcal/mol, ΔE -36.5 ± 0.3 kcal/mol

* * *

C=C(PC)SC
- C/P=C(/C)SC: barrier 54.6 ± 0.4 kcal/mol, ΔE -2.6 ± 0.4 kcal/mol  ([1,3] hydrogen shift)
- CSC1CP1C: barrier 61.5 ± 2.0 kcal/mol, ΔE -0.8 ± 0.4 kcal/mol
- C=C=PC.CS: barrier 64.4 ± 0.4 kcal/mol, ΔE 33.6 ± 0.4 kcal/mol  (loss of methanethiol)
- CPC1(C)CS1: barrier 73.5 ± 2.0 kcal/mol, ΔE -3.6 ± 0.4 kcal/mol
- C#CPC.CS: barrier 82.7 ± 2.0 kcal/mol, ΔE 36.3 ± 0.4 kcal/mol  (loss of methanethiol)

* * *

CC/N=C1/ONCC1=S
- C/C=N/C1=C(S)CNO1: barrier 28.6 ± 0.6 kcal/mol, ΔE -2.1 ± 0.6 kcal/mol  ([1,5] hydrogen shift)